Computed barriers and reaction energies (electronic energies, gas phase; products apart; from a machine-learned potential, ±2 kJ/mol)

c1csc(CC(=[O:1])[NH2:2])c1>>c1csc(CC([OH:1])=[NH:2])c1
broken N2–H3; formed O1–H3
ΔE 47 kJ/mol   Ea = 193 kJ/mol

O=[C:2]([CH2:1]c1scc[cH:4]1)[NH2:3]>>C1=C[CH2:4]C(=[CH2:1])S1.O=[C:2]=[NH:3]
broken C1–C2, N3–H5; formed C4–H5
ΔE 153 kJ/mol   Ea = 266 kJ/mol

O=[C:2]([CH2:1]c1cccs1)[NH2:3]>>O=[C:2]=[CH:1]c1cccs1.[NH3:3]
broken C1–H4, C2–N3; formed N3–H4
ΔE 157 kJ/mol   Ea = 320 kJ/mol

O=C(C[c:2]1scc[cH:3]1)[NH2:1]>>O=C1C[C@@H:2]2SC=C[C@H:3]2[NH:1]1
broken N1–H4; formed N1–C3, C2–H4
ΔE 89 kJ/mol   Ea = 338 kJ/mol

O=[C:2]([CH2:1]c1cccs1)[NH2:3]>>O=[C:2]=[NH:3].c1csc([CH3:1])c1
broken C1–C2, N3–H4; formed C1–H4
ΔE 66 kJ/mol   Ea = 362 kJ/mol

C=C(C)CC(=[O:1])[NH2:2]>>C=C(C)CC([OH:1])=[NH:2]
broken N2–H3; formed O1–H3
ΔE 48 kJ/mol   Ea = 199 kJ/mol

CC([CH2:1][C:2](=O)[NH2:3])=[CH2:4]>>CC(=[CH2:1])[CH3:4].O=[C:2]=[NH:3]
broken C1–C2, N3–H5; formed C4–H5
ΔE 67 kJ/mol   Ea = 233 kJ/mol

C=C(C)[CH2:1]C(N)=[O:2]>>C=C(C)/[CH:1]=C(\N)[OH:2]
broken C1–H3; formed O2–H3
ΔE 90 kJ/mol   Ea = 271 kJ/mol

N[C:1](CC([CH3:3])=[CH2:4])=[O:2]>>N[C:1]1([OH:2])CC(=[CH2:3])[CH2:4]1
broken C3–H5; formed C1–C4, O2–H5
ΔE 135 kJ/mol   Ea = 290 kJ/mol

C[C:3]([CH2:1]C(N)=[O:2])=[CH2:4]>>C[C:3]#[CH:4].NC(=[CH2:1])[OH:2]
broken C1–C3, C4–H5; formed O2–H5
ΔE 251 kJ/mol   Ea = 339 kJ/mol

C[C:2](CC(=O)[NH2:1])=[CH2:3]>>C[CH:2]1CC(=O)[NH:1][CH2:3]1
broken N1–H4; formed N1–C3, C2–H4
ΔE -45 kJ/mol   Ea = 357 kJ/mol